[R]CN with nitrone: calculated barriers against R (electronic energies, gas phase; relative to separate molecules; lowest routes found)

R = cyano: C=[N+](C)[O-].N#CCN → N#CCN.[CH]N(C)O

barrier, kcal/mol
C=[N+](C)[O-].CCN → CCN.[CH]N(C)O: 25.5 ± 0.5
C=[N+](C)[O-].CCCN → CCCN.[CH]N(C)O: 25.6 ± 0.6
C=[N+](C)[O-].CN → CN.[CH]N(C)O: 25.7 ± 0.5
C=[N+](C)[O-].NCc1ccc(F)cc1 → NCc1ccc(F)cc1.[CH]N(C)O: 25.9 ± 0.9
C=[N+](C)[O-].NCN → NCN.[CH]N(C)O: 26.5 ± 0.6
C=[N+](C)[O-].NCc1cccs1 → NCc1cccs1.[CH]N(C)O: 26.7 ± 0.8
C=[N+](C)[O-].NCCCl → NCCCl.[CH]N(C)O: 29.3 ± 0.6
C=[N+](C)[O-].N#CCN → N#CCN.[CH]N(C)O: 30.2 ± 0.6